Reactions found by calculation (gas phase, electronic energies; products apart; machine-learned potential)

CO[C@@H]1C(=O)C2=N[C@@H:1]1[CH2:2][CH2:3][O:4]2>>COC1C(=O)C(=[O:4])N=[CH:1]1.[CH2:2]=[CH2:3]
broken C1-C2, C3-O4
barrier 17.7 ± 0.8 kcal/mol, ΔE -25.8 ± 0.8 kcal/mol

CO[C@@H:1]1C(=O)C2=[N:2][C@@H]1CCO2>>CO[C:1]1=C([O-])C2=[NH+:2]C1CCO2
broken C1-H3; formed N2-H3
barrier 44.7 ± 0.8 kcal/mol, ΔE -2.2 ± 0.8 kcal/mol

* * *

O=C(Cc1ccc(Cl)cc1)OC([CH2:1][CH2:3]C=[CH2:4])=[O:2]>>O=C(Cc1ccc(Cl)cc1)OC(=[CH2:1])[O:2][CH2:4]C=[CH2:3]
broken C1-C3; formed O2-C4
barrier 52.4 ± 1.2 kcal/mol, ΔE +30.9 ± 1.2 kcal/mol

C=CCCC(=O)OC(=O)[CH2:1]c1ccc(Cl)c[cH:2]1>>C=CCCC(=O)OC(=O)/[CH:1]=C1\C=CC(Cl)=C[CH2:2]1
broken C1-H3; formed C2-H3
barrier 78.5 ± 1.3 kcal/mol, ΔE +27.6 ± 1.2 kcal/mol

* * *

C[C@@H]([C@@](C)(Cl)C[CH:2]=[O:3])[NH2:1]>>C[C@H]1[C@@](C)(Cl)C[C@@H:2]([OH:3])[NH:1]1
broken N1-H4; formed N1-C2, O3-H4
barrier 32.0 ± 0.7 kcal/mol, ΔE -9.1 ± 0.6 kcal/mol

C[C@H](N)[C@@:1](CC=O)([CH3:2])[Cl:3]>>CC(N)[C:1](CC=O)=[CH2:2].[ClH:3]
broken C1-Cl3, C2-H4; formed Cl3-H4
barrier 51.3 ± 0.6 kcal/mol, ΔE +18.8 ± 0.6 kcal/mol

C[C@H](N)[C@:1](Cl)([CH3:2])[CH2:3]C=[O:4]>>C(=[CH2:3])[OH:4].CC(N)[C:1](Cl)=[CH2:2]
broken C1-C3, C2-H5; formed O4-H5
barrier 63.7 ± 0.6 kcal/mol, ΔE +32.3 ± 0.6 kcal/mol

C[C@@H]([C@@](C)(Cl)[CH2:2][CH:3]=O)[NH2:1]>>CC(C(C)(Cl)[CH3:2])[NH:1][CH:3]=O
broken N1-H4, C2-C3; formed N1-C3, C2-H4
barrier 76.7 ± 0.6 kcal/mol, ΔE -18.8 ± 0.6 kcal/mol

C[C@H:1]([NH2:2])[C@@:3](C)(Cl)CC=O>>C[CH:1]=[NH:2].C[CH:3](Cl)CC=O
broken C1-C3, N2-H4; formed C3-H4
barrier 100.7 ± 0.6 kcal/mol, ΔE +18.5 ± 0.6 kcal/mol